[1,3] hydrogen shift: 10 computed examples (gas phase, no zero-point energy; closed-shell steps only; from a machine-learned potential)

reaction energy in kcal/mol
CCCN(CNC)OO>>CCC[NH+](CNC)O[O-]  30.6 ± 0.7
OC=C=C=NCCO>>O=CC=C=NCCO  -21.1 ± 0.6
O=C1CNC(=S)N1CO>>O=C1CN=C(S)N1CO  15.7 ± 0.6
C[Si@]1(O)[C@H]2CNC(=C[C@H]1O)C2>>C[Si@]1(O)[C@H]2CN=C(C2)C[C@H]1O  -16.5 ± 0.8
C=C(N)C(CO)CSC>>CSCC(CO)C(C)=N  -6.4 ± 0.6
NC(=O)CBr>>N/C(O)=C\Br  23.1 ± 0.3
CCSC(C)=C=O>>C=C(C=O)SCC  -0.7 ± 0.5
COC(=O)CBr>>CO/C(O)=C\Br  28.5 ± 0.4
COC(=O)CBr>>CO/C(O)=C/Br  25.0 ± 0.4
O=C1CNC(=S)N1CO>>OCn1c(O)c[nH]c1=S  17.1 ± 0.6